Calculated reactions (gas phase, electronic energies; from a machine-learned potential)

O/[CH:1]=C/[N:2]1[CH2:3][CH:4]1F → O[CH2:1]/C=[N:2]\[C:4](F)=[CH2:3] (rearrangement): broken N2-C3, C4-H5; formed C1-H5; energy change -17 ± 1 kcal/mol   barrier 48 ± 1 kcal/mol

O/[CH:1]=C/[N:2]1[CH2:3][CH:4]1F → O[CH2:1]/C=[N:2]\[CH:3]=[CH:4]/F (rearrangement): broken N2-C4, C3-H5; formed C1-H5; energy change -11 ± 1 kcal/mol   barrier 49 ± 2 kcal/mol

O/C=C/[N:1]1[CH2:2][CH:3]1F → O/C=C/[N:1]=[CH:2]/[CH2:3]F (rearrangement): broken N1-C3, C2-H4; formed C3-H4; energy change -19 ± 1 kcal/mol   barrier 59 ± 1 kcal/mol